Lowest calculated barriers found (electronic energies, gas phase; reactants and products apart; machine-learned potential)

Start: C#CC/C=C/S.C1O[C@H]2O[C@H]2S1
→ S/C=C/CC1=C[C@H]2SCO[C@H]2O1: activation energy 37.5 ± 0.8 kcal/mol, ΔE = -67.7 ± 0.8 kcal/mol

---

Start: CC1C(=O)/C1=N\CO
→ C=O.CC1C(=N)C1=O: activation energy 50.4 ± 0.6 kcal/mol, ΔE = 19.3 ± 0.6 kcal/mol

---

Start: SC/C=C1/O[SiH2]1
→ [O-]C1=CC[SH+][SiH2]1: activation energy 22.5 ± 0.4 kcal/mol, ΔE = 20.9 ± 0.4 kcal/mol
→ O[SiH2]C#CCS: activation energy 44.9 ± 0.5 kcal/mol, ΔE = -29.0 ± 0.4 kcal/mol
→ C1S[C@H]1[C@@H]1O[SiH2]1: activation energy 54.3 ± 2.0 kcal/mol, ΔE = -4.9 ± 0.4 kcal/mol
→ O=C([SiH3])/C=C\S: activation energy 54.7 ± 0.4 kcal/mol, ΔE = -3.5 ± 0.4 kcal/mol
→ C1=C2O[SiH]2SC1.[H][H]: activation energy 63.7 ± 0.4 kcal/mol, ΔE = 38.5 ± 0.4 kcal/mol

---

Start: C=CCOCCl.CN/C=C\CS
→ C/N=C/[C@H](CS)[C@@H](C)COCCl: activation energy 32.2 ± 0.8 kcal/mol, ΔE = -28.1 ± 0.8 kcal/mol
→ CC[C@H](COCCl)[C@@H](C=N)CS: activation energy 75.9 ± 2.2 kcal/mol, ΔE = -28.9 ± 0.8 kcal/mol

---

Start: CC(C(S)=C=CBr)N(C)O
→ Br.C#CC(=S)C(C)N(C)O: activation energy 34.2 ± 0.7 kcal/mol, ΔE = 18.6 ± 0.7 kcal/mol
→ C/C=C(S)/C=C\Br.C=NO: activation energy 38.8 ± 0.7 kcal/mol, ΔE = -2.5 ± 0.7 kcal/mol
→ C/C=C(S)/C=C/Br.C=NO: activation energy 40.1 ± 0.7 kcal/mol, ΔE = -4.5 ± 0.7 kcal/mol
→ Br.C#C/C(S)=C(\C)N(C)O: activation energy 44.2 ± 0.8 kcal/mol, ΔE = 16.6 ± 0.7 kcal/mol
→ CC(C(=S)/C=C\Br)N(C)O: activation energy 44.4 ± 0.7 kcal/mol, ΔE = -10.8 ± 0.7 kcal/mol
→ C=NC(C)C(S)=C=CBr.O: activation energy 60.2 ± 0.7 kcal/mol, ΔE = -21.1 ± 0.7 kcal/mol
→ C/N=C(/C)C(S)=C=CBr.O: activation energy 62.8 ± 0.7 kcal/mol, ΔE = -23.3 ± 0.7 kcal/mol

---

Start: CC(F)CC(=N)Br
→ Br.CC(F)CC#N: activation energy 37.2 ± 0.5 kcal/mol, ΔE = 3.9 ± 0.5 kcal/mol
→ Br.CC(F)C=C=N: activation energy 39.2 ± 0.5 kcal/mol, ΔE = 30.2 ± 0.5 kcal/mol
→ C/C=C/C(=N)Br.F: activation energy 61.1 ± 0.5 kcal/mol, ΔE = 14.5 ± 0.5 kcal/mol
→ C=CCC(=N)Br.F: activation energy 64.1 ± 0.5 kcal/mol, ΔE = 15.8 ± 0.5 kcal/mol
→ C=C(N)Br.C=CF: activation energy 70.0 ± 0.5 kcal/mol, ΔE = 35.4 ± 0.5 kcal/mol
→ CC(F)C(=N)CBr: activation energy 85.7 ± 0.6 kcal/mol, ΔE = 3.4 ± 0.5 kcal/mol

---

Start: CCC/C=N/COCC=O
→ C=NCCCC.O=CC=O: activation energy 44.5 ± 0.7 kcal/mol, ΔE = 14.0 ± 0.7 kcal/mol

---

Start: CC(CO)(CCl)OC=O
→ C=C(CO)CCl.O=CO: activation energy 45.7 ± 0.6 kcal/mol, ΔE = 17.8 ± 0.6 kcal/mol
→ C[C@]1(CCl)CO[C@H](O)O1: activation energy 46.0 ± 0.7 kcal/mol, ΔE = 2.1 ± 0.7 kcal/mol
→ C/C(=C\Cl)CO.O=CO: activation energy 47.6 ± 0.6 kcal/mol, ΔE = 16.0 ± 0.6 kcal/mol
→ C/C(=C\O)CCl.O=CO: activation energy 51.1 ± 0.6 kcal/mol, ΔE = 12.0 ± 0.6 kcal/mol